[3,3] sigmatropic shift: 12 computed examples (gas phase, no zero-point energy; closed-shell steps only)

barrier, reaction energy in kcal/mol
- C#CN(C=C)N=C=O → C#C/N=C/COC#N: 27 ± 1, -8 ± 1
- C=N[C@@]1(N)C[C@H]1C=O → NC1=NCOC=CC1: 18 ± 1, -23 ± 1
- C=C(Br)CC(=C=O)CS → C=C(Br)COC#CCS: 60 ± 1, 42 ± 1
- CC(=O)OC(C)C(=C=O)CO → C/C=C(/CO)C(=O)OC(C)=O: 25 ± 1, -9 ± 1
- C=NSC(C)C(=C)C → C/C=C(/C)CCN=S: 26 ± 1, 14 ± 2
- C=C(N)C(C)N(O)/C=C\C → C/C=C(/N)CC(C)/C=N\O: 40 ± 1, -16 ± 1
- O=C=COC#CC(O)O → C#COC(=C=O)C(O)O: 37 ± 1, -2 ± 1
- C=NC(O/N=C/C)C(=C)CN → C=C(/C=N\CC(C)N=O)CN: 50 ± 1, 10 ± 1
- C#CN(C=C)N=C=O → C=CN=C=COC#N: 28 ± 1, -12 ± 1
- C=C=NC(N)(C#CCl)/N=N\C → C/N=N\C(N)=C=C(Cl)CC#N: 19 ± 1, -44 ± 1
- N=CCC1C=CC1 → C=CNC1C=CC1: 52 ± 1, 6 ± 1
- C#CC(=C)CC(N)=O → C=C=C=COC(=C)N: 64 ± 1, 42 ± 1